Lowest calculated barriers found (electronic energies, gas phase; products apart)

**C/C(O)=C(\S)C(F)=S**

| product | reaction energy (eV) | barrier (eV) |
|---|---|---|
| CC(=O)/C(S)=C(/F)S | 0.28 ± 0.02 | 0.34 ± 0.02 |
| CC(=O)C(S)=C=S.F | 0.69 ± 0.02 | 1.03 ± 0.02 |
| C/C(O)=C1\SC1(F)S | 1.22 ± 0.02 | 2.04 ± 0.09 |
| C[C@@]1(O)S[C@@H]1C(F)=S | 0.42 ± 0.02 | 2.53 ± 0.02 |